Loss of hydrogen chloride, calculated (gas phase, electronic energies; products apart; closed-shell steps only)

(reaction energy; kJ/mol)
CC(Cl)CC=N → C=CCC=N.Cl: +91 ± 2
OC(Cl)CC1CC1 → Cl.O=CCC1CC1: +51 ± 2
C=C(Cl)[C@@H](C(=N)S)[C@@H](O)CC → C=C=C(C(=N)S)C(O)CC.Cl: +107 ± 3
C[C@@]1(Cl)CC[C@@H](N)OC1 → CC1=CCC(N)OC1.Cl: +83 ± 3
C[C@@H]1[C@@H](Cl)CO[C@@H]2NN12 → CC1=CCOC2NN12.Cl: +74 ± 3
C=NO[C@@]1(CC)N[C@H]1Cl → C=NOC1(CC)C=N1.Cl: +91 ± 3
C[C@@H]1C/C1=C\[C@@H](Cl)CO → CC1=C(/C=C/CO)C1.Cl: +121 ± 3
OC[C@@H]1CO[C@H](Cl)C1 → Cl.OCC1C=COC1: +79 ± 2
N[SiH2]Cl → Cl.N=[SiH2]: +331 ± 1
CCC(CC)C(C)(Cl)OC → C=C(OC)C(CC)CC.Cl: +71 ± 3